Calculated start, saddle point and product (electronic energies, gas phase; machine-learned potential, ±2 kJ/mol)

CC(Cl)=C=NCl → CC(Cl)(Cl)C#N ([1,3] shift of a group)

9
reactant, positions in Å
C 0.162 -0.213 1.305
C 0.288 -0.463 -0.161
Cl 0.766 -2.050 -0.654
C 0.064 0.437 -1.090
N 0.001 1.334 -1.930
Cl -1.621 1.543 -2.624
H 1.122 -0.374 1.792
H -0.562 -0.900 1.740
H -0.163 0.808 1.485

9
transition state, 91 kJ/mol above the reactant
C 0.102 -0.123 1.167
C 0.376 -0.397 -0.267
Cl 0.705 -1.990 -0.753
C 0.539 0.609 -1.210
N 0.553 1.478 -1.991
Cl -2.327 0.722 -1.664
H 1.015 -0.238 1.754
H -0.633 -0.830 1.546
H -0.272 0.891 1.284

9
product, -185 kJ/mol relative to the reactant
C -0.062 0.016 1.029
C -0.162 -0.276 -0.456
Cl 0.520 -1.881 -0.810
C 0.574 0.717 -1.243
N 1.167 1.525 -1.820
Cl -1.866 -0.230 -0.973
H 0.983 -0.015 1.328
H -0.624 -0.736 1.576
H -0.472 1.002 1.229

Bond lengths, start to saddle to product (Å; atoms in order): N5–Cl6 1.78, 3.00, 3.60; C2–Cl6 3.71, 3.24, 1.78


C#CCCOCOCCCO → C#CCCOC=O.CCCO

25
reactant, positions in Å
C -0.853 1.713 0.860
O -1.100 1.143 -0.418
C -0.959 -0.246 -0.453
O 0.378 -0.652 -0.338
C 1.168 -0.313 -1.479
C -2.153 2.195 1.491
C -3.081 1.106 1.783
C -3.829 0.191 2.025
C 2.614 -0.651 -1.190
C 2.836 -2.116 -0.848
O 2.361 -2.460 0.439
H -0.347 0.994 1.504
H -0.189 2.565 0.718
H -1.377 -0.559 -1.412
H -1.485 -0.719 0.375
H 0.804 -0.886 -2.339
H 1.051 0.750 -1.700
H -2.628 2.905 0.814
H -1.918 2.729 2.414
H -4.497 -0.605 2.238
H 2.980 -0.033 -0.369
H 3.196 -0.398 -2.079
H 3.901 -2.341 -0.849
H 2.366 -2.745 -1.616
H 1.476 -2.091 0.510

25
transition state, 379 kJ/mol above the reactant
C -1.135 1.810 0.654
O -1.537 1.191 -0.555
C -1.264 -0.194 -0.706
O -0.785 -0.862 0.293
C 1.394 -0.587 -0.936
C -2.353 2.401 1.351
C -3.289 1.372 1.795
C -4.042 0.504 2.158
C 2.847 -0.741 -1.188
C 3.315 -2.173 -0.973
O 3.206 -2.574 0.379
H -0.641 1.089 1.302
H -0.437 2.614 0.411
H -0.466 -0.249 -1.565
H -2.153 -0.648 -1.170
H 0.753 -1.450 -0.989
H 1.008 0.332 -0.533
H -2.858 3.083 0.667
H -2.018 2.986 2.210
H -4.706 -0.259 2.482
H 3.422 -0.059 -0.558
H 3.053 -0.452 -2.227
H 4.369 -2.266 -1.226
H 2.752 -2.844 -1.629
H 2.281 -2.543 0.634

25
product, -58 kJ/mol relative to the reactant
C -1.138 0.677 1.350
O -1.830 -0.005 0.286
C -1.313 -1.164 -0.102
O -0.299 -1.659 0.312
C 1.283 0.423 -1.985
C -2.132 1.645 1.964
C -3.268 0.949 2.563
C -4.197 0.362 3.060
C 2.745 0.004 -1.997
C 2.989 -1.345 -1.341
O 2.641 -1.367 0.032
H -0.795 -0.055 2.075
H -0.278 1.197 0.933
H 1.131 1.357 -2.523
H -1.955 -1.620 -0.859
H 0.655 -0.339 -2.452
H 0.940 0.559 -0.960
H -2.487 2.334 1.197
H -1.622 2.237 2.725
H -5.018 -0.152 3.492
H 3.355 0.753 -1.491
H 3.105 -0.053 -3.029
H 4.053 -1.578 -1.395
H 2.453 -2.126 -1.890
H 1.703 -1.551 0.111

Bond lengths, start to saddle to product (Å; atoms in order): C3–H14 1.09, 1.17, 4.27; O4–C5 1.43, 2.52, 3.48; C5–H14 2.56, 1.99, 1.09